Isomers by computed energy, kcal/mol (gas phase, electronic energies; best shapes found; from a machine-learned potential, ±0.6 kcal/mol)

O=C1NCC1(F)S  0.0
NCC(=O)C(F)=S  6.7
N=C/C(O)=C(/F)S  13.4
C=[NH+]/C(O)=C(/F)[S-]  22.3
OC1(C(F)=S)CN1  22.9

O=C1OS/C(=C\CO)S1  0.0
C=CC(=O)SC(=O)OS  5.8
O=C(OS)SC1=CCO1  35.0

O=C(O)CCc1ccc(F)cc1  0.0
O=C1CCC2(C=CC(F)=CC2)O1  25.4
O=C1CC[C@H]2C=CC(F)=C[C@@H]2O1  31.4
O=C(O)[C@H]1C[C@@]12C=CC(F)=CC2  37.4
C=C(O)OC1C=C(F)C=CC1=C  65.6
O[C@]12CCC3=C[C@H](O1)C(F)=C[C@@H]32  68.0

C/C=C(/C)[C-]1C2O[S+]12  0.0
C=C/C(C)=C1/COS1  4.0
CC1=CC[S+]=C1C[O-]  9.4